Hydrogen transfer between molecules, calculated reaction energy and barrier (gas phase, no zero-point energy; relative to the pair in contact; products in contact)

reaction energy, barrier in kcal/mol
C[S-].OB(O)CS>>CS.OB(O)C[S-]  +1.3 ± 0.5  6.8 ± 0.5
SCc1ccc(Cl)cc1.[C-]#N>>C#N.[S-]Cc1ccc(Cl)cc1  -5.4 ± 0.8  0.8 ± 0.8
COc1ccc(CN=[N+]=[N-])cc1.[CH2-]C#N>>CC#N.COc1ccc(/C=N\N=[N-])cc1  +1.4 ± 1.1  14.8 ± 1.1
OCCS.[O-]O>>OO.[O-]CCS  -2.6 ± 0.4  0.4 ± 0.4
CP(C)CN=[N+]=[N-].[CH2-]C#N>>CC#N.CP(C)/C=N/N=[N-]  +2.8 ± 0.7  12.0 ± 0.7
C=C(C)CN=[N+]=[N-].[O-]O>>C=C(C)/C=N/N=[N-].OO  +3.6 ± 0.6  5.2 ± 0.6
CC(=O)[O-].COc1ccc(CS)cc1>>CC(=O)O.COc1ccc(C[S-])cc1  -0.1 ± 1.0  1.5 ± 1.0
CC(=O)[O-].SCc1ccc(Cl)cc1>>CC(=O)O.[S-]Cc1ccc(Cl)cc1  +1.3 ± 0.9  4.0 ± 0.9
CN=[N+]=[N-].C[O-]>>C=NN=[N-].CO  +5.9 ± 0.4  6.6 ± 0.4
C[S-].SCC1CC1>>CS.[S-]CC1CC1  -0.4 ± 0.5  0.6 ± 0.5